Calculated reaction energies (electronic energies, gas phase; reactants and products apart; closed-shell steps only; from a machine-learned potential)

C[NH2:3].O=[S:1]=[O:2] → C[NH:3][S:1](=O)[OH:2] (addition): broken N3–H4; formed S1–N3, O2–H4; ΔE 1.8 ± 0.4 kcal/mol

O=[S:1]=[O:2].[CH3:3][NH2:4] → O=[S:1]([O:2][CH3:3])[NH2:4] (two become one): broken C3–N4; formed S1–N4, O2–C3; ΔE 5.1 ± 0.3 kcal/mol

O=[S:1]=O.[CH3:2][NH2:3] → O=[S:1](=O)([CH3:2])[NH2:3] (two become one): broken C2–N3; formed S1–C2, S1–N3; ΔE -11.8 ± 0.4 kcal/mol

N[CH3:3].O=[S:1]=[O:2] → N[CH2:3][S:1](=O)[OH:2] (addition): broken C3–H4; formed S1–C3, O2–H4; ΔE 1.6 ± 0.4 kcal/mol

* * *

COC(ON)[O:1][N:2](C)[PH:3]C → COC(ON)[O:1][PH:3](C)=[N:2]C ([1,2] shift of a group): broken O1–N2; formed O1–P3; ΔE -44.2 ± 0.7 kcal/mol

COC(ON)[O:1][N:2](PC)[CH3:3] → COC(ON)[OH:1].CP[N:2]=[CH2:3] (fragmentation): broken O1–N2, C3–H4; formed O1–H4; ΔE -19.1 ± 0.7 kcal/mol

CN([O:4][CH:3](ON)[O:2][CH3:1])[PH:5]C → C/[N+]([O-:4])=[P:5]\C.NO[CH:3]=[O:2].[CH4:1] (fragmentation): broken C1–O2, C3–O4, P5–H6; formed C1–H6; ΔE 8.4 ± 0.7 kcal/mol

* * *

C=C(N)C(=S)[NH2:1].C[C:2]1=N[CH:3]1CS → C=C(N)C(=S)[NH:1]/[C:2](C)=N\[CH2:3]CS (two become one): broken N1–H4, C2–C3; formed N1–C2, H4–C3; ΔE -35.7 ± 0.8 kcal/mol

C=C(N)[C:1](N)=[S:2].CC1=NC1C[SH:3] → C=C(N)[C@@H:1](N)[S:2][S:3]C[C@@H]1N=C1C (addition): broken S3–H4; formed C1–H4, S2–S3; ΔE -8.2 ± 0.9 kcal/mol

* * *

O=[CH:1][CH:2]1[NH:3][O:4]1 → O=[CH:1][NH:3][CH:2]=[O:4] (rearrangement): broken C1–C2, N3–O4; formed C1–N3; ΔE -76.3 ± 0.3 kcal/mol

O=C[CH:1]1N[O:2]1 → O=C/[CH:1]=[NH+]\[O-:2] (ring opening): broken C1–O2; ΔE -11.0 ± 0.4 kcal/mol

O=[CH:1][CH:2]1[NH:3][O:4]1 → O=[CH2:1].[C:2](=[NH:3])=[O:4] (loss of formaldehyde): broken C1–C2, C2–H5, N3–O4; formed C1–H5; ΔE -51.3 ± 0.3 kcal/mol

C(=[O:1])[CH:2]1NO1 → C(/[OH:1])=[C:2]1/NO1 ([1,3] hydrogen shift): broken C2–H3; formed O1–H3; ΔE 20.6 ± 0.4 kcal/mol

* * *

C=C(C)C(N)[CH:1]([OH:2])[OH:3] → C=C(C)C(N)[CH:1]=[O:2].[OH2:3] (loss of water): broken C1–O3, O2–H4; formed O3–H4; ΔE 13.7 ± 0.6 kcal/mol

C=C(C)[CH:1](N)[CH:2](O)[OH:3] → C=C(C)/[C:1](N)=[CH:2]/O.[OH2:3] (loss of water): broken C1–H4, C2–O3; formed O3–H4; ΔE 11.9 ± 0.6 kcal/mol

C[C:2](C(C(O)O)[NH2:3])=[CH2:1] → C[C:2]1([CH3:1])C(C(O)O)[NH:3]1 (rearrangement): broken N3–H4; formed C1–H4, C2–N3; ΔE 11.8 ± 0.6 kcal/mol

C=C(C)[CH:1](N)[CH:2](O)[OH:3] → C=C(C)[CH2:1]N.O[CH:2]=[O:3] (loss of formic acid): broken C1–C2, O3–H4; formed C1–H4; ΔE 5.6 ± 0.6 kcal/mol

C=[C:1](C)[CH:2](C(O)O)[NH2:3] → C=[C:1](C)[NH2+:3][CH-:2]C(O)O ([1,2] shift of a group): broken C1–C2; formed C1–N3; ΔE 62.9 ± 0.6 kcal/mol

* * *

CC(CC[BH2:1])[CH3:2] → CC1CC[BH:1][CH2:2]1.[H:3][H:4] (loss of hydrogen): broken B1–H3, C2–H4; formed B1–C2, H3–H4; ΔE 10.4 ± 0.4 kcal/mol

CC(C[CH2:2][BH2:1])[CH3:3] → CC(C[CH3:2])[CH2:3][BH2:1] (rearrangement): broken B1–C2, C3–H4; formed B1–C3, C2–H4; ΔE -0.2 ± 0.4 kcal/mol

CC(C)[CH2:3][CH2:2][BH2:1] → CC(C)[CH2:3][BH:1][CH3:2] (rearrangement): broken B1–H4, C2–C3; formed B1–C3, C2–H4; ΔE -12.3 ± 0.4 kcal/mol

C[CH:3](C)C[CH2:2][BH2:1] → C[C:3](C)(C[CH3:2])[BH2:1] (rearrangement): broken B1–C2, C3–H4; formed B1–C3, C2–H4; ΔE 2.2 ± 0.4 kcal/mol

B[CH2:1][CH2:2][CH:3](C)C → B[CH:1]=[CH2:2].C[CH2:3]C (fragmentation): broken C1–H4, C2–C3; formed C3–H4; ΔE 20.9 ± 0.4 kcal/mol

* * *

C[C@@H](O)[CH2:1][C@@H:2](N)[S:3]C#[N:4] → C(=[S:3])=[NH:4].CC(O)/[CH:1]=[CH:2]/N (fragmentation): broken C1–H5, C2–S3; formed N4–H5; ΔE 15.3 ± 0.6 kcal/mol

* * *

N[P:3]1C[P:2]([CH3:1])C1O → N[P:3]12([CH3:1])C[P:2]1C2O (rearrangement): broken C1–P2; formed C1–P3, P2–P3; ΔE 18.1 ± 0.5 kcal/mol

* * *

CP1[C:1](C)=C[N:2]2C[C:4]1=N[CH2:3]2 → CP1[C@@:1]2(C)C=[N:2]C[C@@:4]12N=[CH2:3] ([3,3] sigmatropic shift): broken N2–C3; formed C1–C4; ΔE -18.5 ± 0.7 kcal/mol

CP1[C:1](C)=[CH:2]N2C[C:4]1=N[CH2:3]2 → CP1[C@:1]2(C)[CH2:2]N3C[C@:4]12N=[CH:3]3 (rearrangement): broken C3–H5; formed C1–C4, C2–H5; ΔE 14.8 ± 0.7 kcal/mol

C[C:1]1=CN2CC(=N[CH2:2]2)[P:3]1C → C/[CH:1]=C/N1C/C(=[P:3]\C)N=[CH:2]1 (rearrangement): broken C1–P3, C2–H4; formed C1–H4; ΔE -25.1 ± 0.7 kcal/mol

CC1=CN2CN=[C:1]([CH2:2]2)[P:3]1C → CC1=CN2CN=[CH:1][CH:2]2[P:3]1C (rearrangement): broken C1–P3, C2–H4; formed C1–H4, C2–P3; ΔE -36.0 ± 0.7 kcal/mol

* * *

N=C1NOC[BH:3]C[C:2]1=[CH2:1] → N=C1NOC[B:3]2C[C:2]12[CH3:1] (rearrangement): broken B3–H4; formed C1–H4, C2–B3; ΔE 20.4 ± 0.6 kcal/mol

C=C1CBCO[NH:1]C1=[NH:2] → C=C1CBCO[N:1]=C1[NH2:2] ([1,3] hydrogen shift): broken N1–H3; formed N2–H3; ΔE -1.1 ± 0.6 kcal/mol

C=C1CB[CH2:1]O[NH:2]C1=N → C=C1C[BH-]=[CH:1]O[NH2+:2]C1=N (hydrogen shift): broken C1–H3; formed N2–H3; ΔE 42.7 ± 0.6 kcal/mol

C=C1C[BH:1][CH2:2][O:3][NH:4]C1=[NH:5] → C=C1C[BH-:1]([CH:2]=[O:3])[NH2+:5]C1=[NH:4] (rearrangement): broken C2–H6, O3–N4; formed B1–N5, N5–H6; ΔE -54.2 ± 0.6 kcal/mol

* * *

O=[S:1]=[O:2].[N+](=[NH:3])=[N-:4] → O=[S:1]1[O:2][N:4]=N[NH:3]1 ([3+2] cycloaddition): formed S1–N3, O2–N4; ΔE 21.5 ± 0.4 kcal/mol

O=[S:1]=[O:2].[N+](=[NH:3])=[N-:4] → O=[S:1]([OH:2])[N:4]=[N+]=[N-:3] (addition): broken N3–H5; formed S1–N4, O2–H5; ΔE 5.9 ± 0.4 kcal/mol

O=[S:1]=[O:2].[N+](=[NH:3])=[N-:4] → O=[S:1]1[O:2][NH:3]N=[N:4]1 ([3+2] cycloaddition): formed S1–N4, O2–N3; ΔE 38.3 ± 0.4 kcal/mol

* * *

O=C=CC([NH:1]F)=[O:2] → O=C=C/C(=[N:1]\F)[OH:2] ([1,3] hydrogen shift): broken N1–H3; formed O2–H3; ΔE 1.9 ± 0.5 kcal/mol

O=C([CH:2]=[C:1]=O)[NH:3]F → O=C1[CH2:2][C:1](=O)[N:3]1F (rearrangement): broken N3–H4; formed C1–N3, C2–H4; ΔE -3.1 ± 0.5 kcal/mol

O=C=[CH:1][C:2](=O)[NH:3]F → F[NH2:3].O=C=[C:1]=[C:2]=O (fragmentation): broken C1–H4, C2–N3; formed N3–H4; ΔE 20.5 ± 0.5 kcal/mol

O=C=[CH:1][C:2](=O)[NH:3][F:4] → O=C=[CH:1][F:4].O=[C:2]=[NH:3] (loss of isocyanic acid): broken C1–C2, N3–F4; formed C1–F4; ΔE -16.0 ± 0.5 kcal/mol

O=[C:3]([CH:2]=C=[O:1])[NH:4]F → C([OH:1])#[CH:2].O=[C:3]=[N:4]F (fragmentation): broken C2–C3, N4–H5; formed O1–H5; ΔE 67.5 ± 0.5 kcal/mol